Isomers by computed energy, kcal/mol (gas phase, electronic energies; best shapes found; machine-learned potential)

OC(F)=C=C1CCC(F)O1  0
F/C=C1/O[C@@]12CC[C@@H](F)O2  12 ± 1
O[C@]1(C#CF)CC[C@@H](F)O1  17 ± 1
O=C(C#CF)CCC(O)F  17 ± 1
O[C@]1(C#CF)C[C@@H](F)CO1  26 ± 1

CB1N[C@H](S)[C@@H](C)[C@@H]1CF  0
CB(N)C(CF)/C(C)=C/S  10 ± 1
CB(N)[C@H](CF)[C@@H](C)[C]S  60 ± 1

O[C@H]1C[C@]2(C[SiH3])C[C@H]1N2  0
ON[C@]12CC[C@H](C1)[SiH2]C2  2 ± 1
[SiH3]C[C@]12CC[C@H](C1)ON2  14 ± 1
ONC1(C[SiH3])CC=CC1  20 ± 1
ON1[C@H]2CC[C@]1(C[SiH3])C2  26 ± 1
C=CCC/C(=C/[SiH3])NO  35 ± 1

O=C(O)CF  0
OC(O)=CF  26 ± 1
O/C=C(\O)F  27 ± 1

C=C/C=C1\CC1=N  0
C1#CCNCC=C1  5 ± 1
C=CC=C=C1CN1  13 ± 1
CC1C=C1C1=NC1  27 ± 1
C=CC=C=[C-][NH+]=C  31 ± 2

CC1(S)PCNP1  0
C/C(S)=P\NCP  21 ± 1
CC12PNC[PH2]1S2  23 ± 1

COS(=O)(=O)OB(O)O  0
O=S(=O)(O)OCB(O)O  27 ± 1
O=S(=O)([O-])[OH+]CB(O)O  41 ± 1
O=S1(O)(O)OCB(O)O1  71 ± 1

CP(C)C=C=O  0
CP1CC1C=O  5 ± 1
C/P=C(\C)C=O  6 ± 1
CP(C)#CC=O  47 ± 1

C=C1C(=O)CCNC1C  0
C=NC(C)C(=C)C(C)=O  16 ± 1
C=NC(C)C(=C)C(=C)O  22 ± 1

CC1CPC(=O)C1=C=O  0
C=CCPC(=O)C=C=O  20 ± 1
C=CCC(=C=O)C(O)=P  34 ± 1
C=CCPC(O)=C=C=O  38 ± 1
O[C@]12C#CO[C@H](CP1)C2  88 ± 1